Loss of methylamine, calculated (gas phase, no zero-point energy; products apart; closed-shell steps only; from a machine-learned potential, ±0.6 kcal/mol)

reaction energy, barrier in kcal/mol
CNC/C(Cl)=C(\O)NC → C=C(Cl)C(=O)NC.CN: -1.9, 16.0
CNC/C(O)=C(/C)O → C=C(O)C(C)=O.CN: 1.6, 29.1
C=C[C@](C)(N)[C@@](O)(CC)NC → C=CC(C)(N)C(=O)CC.CN: 8.5, 38.3
CNC(O)=C=C(C)O → CC(O)=C=C=O.CN: 8.2, 39.2
CNC/C(Cl)=C(\O)NC → C=C(Cl)/C(O)=N\C.CN: 16.2, 57.3
NCC(N)/C=C\O → CN.N/C=C/C=O: 12.2, 58.9
CNC(C)(C)[C-]1C2O[S+]12 → C=C(C)[C-]1C2O[S+]12.CN: 16.7, 69.6
CNC/C(O)=C(/C)O → C=C(O)C(=C)O.CN: 17.3, 71.9
NCC(S)N=C=O → CN.O=C=NC=S: 22.6, 74.3
CO[C@](O)(CN)[C@](C)(N)Cl → CN.COC(=O)C(C)(N)Cl: 4.5, 84.2